Easiest reactions found, calculated (gas phase, electronic energies; products apart; closed-shell steps only; machine-learned potential)

**C/C=C/C(C)(N)C=N**
- C/C=C/[C@@]1(C)N[C@H]1N: ΔE 46 ± 2 kJ/mol, activation energy 254 ± 2 kJ/mol
- C/C=C/C(C)=N.C=N: ΔE 77 ± 2 kJ/mol, activation energy 388 ± 9 kJ/mol
- C=CC.CC(=N)C=N: ΔE 68 ± 2 kJ/mol, activation energy 427 ± 2 kJ/mol
- C/C=C/C(C=N)CN: ΔE 18 ± 2 kJ/mol, activation energy 437 ± 9 kJ/mol